Computed reactions and their energies (gas phase, no zero-point energy; products apart; closed-shell steps only; from a machine-learned potential, ±0.7 kcal/mol)

Start: CC#COC1=NC(C)=CC1
* CC#COC1=CCC(C)=N1, reaction energy +2.6 kcal/mol  ([1,5] hydrogen shift)
* CC#COC1C=CC(C)=N1, reaction energy +6.6 kcal/mol  ([1,5] hydrogen shift)
* C/C=C1\OC12C=CC(C)=N2, reaction energy -7.8 kcal/mol
Start: N/C=C1/OCCC(O)(O)C1=O
* N=CC1=C(O)C(O)(O)CCO1, reaction energy +5.3 kcal/mol  ([1,5] hydrogen shift)
* N/C=C1/OCCC(=O)C1=O.O, reaction energy +14.7 kcal/mol  (loss of water)
* N/C=C1/OCC=C(O)C1=O.O, reaction energy +13.6 kcal/mol  (loss of water)
* C=CC(O)(O)C(=O)C(=O)CN, reaction energy +18.0 kcal/mol
Start: N[Si@H]1OC[C@H](N=O)OC1=O
* N[Si@H]1OC[C@H](N=O)O1.[C-]#[O+], reaction energy -22.4 kcal/mol  (loss of carbon monoxide)
* N[SiH]1OC/C(=N\O)OC1=O, reaction energy -14.5 kcal/mol  ([1,3] hydrogen shift)
* N[SiH](O/C=C/N=O)C(=O)O, reaction energy -2.5 kcal/mol
Start: CC[C@]1(O)C(=O)[C@]1(C)N1BC1
* C[C@H]1BN(C)[C@@]2(C)C(=O)[C@@]12O, reaction energy -43.1 kcal/mol
* CCC(O)([C]O)/C(C)=[N+]1[BH-]=C\1, reaction energy +39.9 kcal/mol
* C=NB[C@@]1(C)C(=O)[C@@]1(O)CC, reaction energy -27.2 kcal/mol
Start: C=CNC(=C)C(N)CF
* C=C(/N=C/C)C(N)CF, reaction energy +0.3 kcal/mol  ([1,3] hydrogen shift)
* C=C/N=C(/C)C(N)CF, reaction energy +3.9 kcal/mol  ([1,3] hydrogen shift)
* C#CC(N)CF.CC=N, reaction energy +37.7 kcal/mol
* C=CNC(=C)C=N.CF, reaction energy +19.4 kcal/mol  (loss of fluoromethane)
Start: OC[C@]1(F)COC[C@H]1O
* F.OCC1=COCC1O, reaction energy +10.3 kcal/mol  (loss of hydrogen fluoride)
* O.OCC1(F)C=COC1, reaction energy +7.5 kcal/mol  (loss of water)
* COCC(F)(C=O)CO, reaction energy +13.9 kcal/mol
* O=CCOCC(F)CO, reaction energy +12.6 kcal/mol
* C=O.O[C@@H]1COC[C@@H]1F, reaction energy +23.1 kcal/mol  (loss of formaldehyde)